Calculated reactions (gas phase, electronic energies; machine-learned potential)

reaction, barrier (kJ/mol)
C=NCC(C)(Cl)CCBr -> C=N/C=C(/C)CCBr.Cl | 213 ± 3
C=NCC(C)(Cl)CCBr -> C=NC/C(C)=C\CBr.Cl | 226 ± 3
C=NCC(C)(Cl)CCBr -> Br.C=CC(C)(Cl)CN=C | 253 ± 3
C=NCC(C)(Cl)CCBr -> C/C(Cl)=C\CBr.C=NC | 255 ± 3
C=NCC(C)(Cl)CCBr -> C=C(Cl)CCBr.C=NC | 257 ± 3
C=NCC(C)(Cl)CCBr -> C=N[C@H](Cl)[C@H](C)CCBr | 270 ± 3
CC1CC=C=C(S)O1 -> CC1CC=CC(=S)O1 | 64 ± 2
CC1CC=C=C(S)O1 -> C#CC(=O)S.C=CC | 134 ± 2
CC1CC=C=C(S)O1 -> CC(O)CC=C=C=S | 159 ± 2
CC1CC=C=C(S)O1 -> C=CC#CS.CC=O | 172 ± 2
CC1CC=C=C(S)O1 -> CC(=O)CCC#CS | 211 ± 2
CC1CC=C=C(S)O1 -> C=CCC=C=C(O)S | 236 ± 2
C[SiH](S)C(=C=O)C1CC1 -> C[Si@H]([S-])[C@@H](C#[O+])C1CC1 | 152 ± 3
C[SiH](S)C(=C=O)C1CC1 -> C[SiH](S)C1=CCCC1=O | 228 ± 3
C[SiH](S)C(=C=O)C1CC1 -> C[SiH]1SC(O)=C1C1CC1 | 229 ± 3
C[SiH](S)C(=C=O)C1CC1 -> C.O=C=C([SiH]=S)C1CC1 | 229 ± 3
C[SiH](S)C(=C=O)C1CC1 -> C=C/C=C(\C=O)[SiH](C)S | 235 ± 9
C=C(C)OC1(C)C=CC1 -> CC(=O)CC1C=C(C)C1 | 126 ± 2
C=C(C)OC1(C)C=CC1 -> C=C/C=C(\C)OC(=C)C | 134 ± 2
C=C(C)OC1(C)C=CC1 -> CC1(C)O[C@]2(C)C=C[C@H]12 | 209 ± 2
C=C(C)OC1(C)C=CC1 -> CC(C)=O.CC1=CC=C1 | 247 ± 2